Computed reactant, transition state and product (gas phase, electronic energies; from a machine-learned potential, ±5 kJ/mol)

C[C@@H](F)[C@H]1S[C@H]1C → C/C(S)=C\C(C)F

Start (Å)
C 0.34 2.29 -0.51
C 0.23 0.79 -0.60
F 1.25 0.32 -1.44
C 0.39 0.10 0.72
S -1.08 -0.02 1.77
C -0.08 -1.29 0.93
C -0.70 -2.09 -0.18
H 0.26 2.74 -1.50
H -0.46 2.68 0.12
H 1.30 2.57 -0.08
H -0.71 0.50 -1.06
H 1.29 0.39 1.26
H 0.51 -1.86 1.63
H -1.24 -2.94 0.24
H 0.08 -2.48 -0.84
H -1.39 -1.50 -0.77

Saddle point (Å), 254 kJ/mol above the start
C 0.83 2.05 -0.96
C 0.52 0.58 -0.77
F 1.58 -0.16 -1.33
C 0.38 0.21 0.66
S -1.39 -0.63 2.63
C -0.42 -0.93 1.15
C -1.15 -1.75 0.09
H 0.98 2.27 -2.01
H 0.00 2.65 -0.58
H 1.73 2.32 -0.41
H -0.36 0.30 -1.34
H 0.95 0.76 1.39
H 0.32 -1.59 1.65
H -1.56 -2.65 0.54
H -0.46 -2.03 -0.71
H -1.97 -1.18 -0.34

Product (Å), 17 kJ/mol from the start
C 1.09 1.76 -1.08
C 0.80 0.29 -0.90
F 1.96 -0.42 -1.27
C 0.47 -0.06 0.51
S -0.93 -1.10 2.61
C -0.61 -0.75 0.91
C -1.69 -1.31 0.04
H 1.37 1.96 -2.12
H 0.21 2.35 -0.83
H 1.91 2.06 -0.43
H 0.02 -0.03 -1.59
H 1.18 0.28 1.24
H 0.12 -0.44 3.12
H -1.86 -2.36 0.28
H -1.44 -1.24 -1.02
H -2.63 -0.78 0.21

Bond lengths, start to saddle to product (Å; atoms in order): C4–S5 1.81, 2.78, 2.73; C6–H13 1.08, 1.11, 2.34; S5–H13 2.44, 2.19, 1.34